Addition, calculated (gas phase, electronic energies; relative to separate molecules; closed-shell steps only; machine-learned potential)

(barrier, reaction energy; kJ/mol)
- C=P.FC(F)(F)c1ccc(C2=CCC2)cc1 → C=PC1(c2ccc(C(F)(F)F)cc2)CCC1: 124 ± 5, -110 ± 5
- Cl.N#Cc1ccc(C2=CCC2)cc1 → N#CC1=CCC(Cl)(C2=CCC2)C=C1: 203 ± 4, 81 ± 4
- F.O=C(O)CC1=CCC1 → OC(O)(F)CC1=CCC1: 138 ± 3, -4 ± 3
- CCC1=CCC1.O=CO → CCC1(OC=O)CCC1: 124 ± 2, -89 ± 2
- C#N.C1=C(c2cccs2)CC1 → N#CC1C=CSC1=C1CCC1: 190 ± 3, -31 ± 3
- CC(=O)CC1=CCC1.F → CC(=O)C[C@@H]1CC[C@H]1F: 190 ± 3, -78 ± 3
- C#CCC1=CCC1.F → C#CC[C@@H]1CC[C@H]1F: 199 ± 2, -79 ± 2
- ClC1=CCC1.O=CO → OC(O)C1(Cl)C=CC1: 195 ± 2, -11 ± 2
- C1=C(C2CO2)CC1.C=COC → COCC[C@@H]1CC=C1[C@@H]1CO1: 148 ± 2, -86 ± 2
- C#CPCC12N=S1N2.CC(C)=C(S)Cl → C#CPCC12N=S1N2C(C)(C)C(S)Cl: 201 ± 4, -73 ± 4
- CCO.COC(=O)C1=CCC1 → CCO[C@@H]1CC[C@H]1C(=O)OC: 182 ± 2, -93 ± 2
- C=P.FC(F)(F)c1ccc(C2=CCC2)cc1 → C=PC1(C(F)(F)F)C=CC(C2=CCC2)=CC1: 187 ± 5, 22 ± 5
- FC(F)(F)C1=CCC1.O=P(O)(O)O → O=P(O)(O)OC1(C(F)(F)F)CCC1: 123 ± 4, -80 ± 4
- C#N.SC1=CCC1 → C=NC1CCC1=S: 137 ± 2, -31 ± 2
- C1=C(c2cccs2)CC1.C=CO → O=CC[C@@H]1C=CS[C@H]1C1=CCC1: 172 ± 4, -34 ± 4
- C#N.OC1=CCC1 → N=CC1CCC1=O: 86 ± 2, -103 ± 2
- BC.FCC1=CCC1 → CBC1(CF)CCC1: -23 ± 2, -156 ± 2
- BC.CC1=CCC1 → CBC1(C)CCC1: -22 ± 2, -142 ± 2
- CS(=O)(=O)C1=CCC1.O=COO → CS(=O)(=O)[C@@]1([C@H](O)OO)C=CC1: 159 ± 4, -29 ± 4
- C=CCC1=CCC1.[SiH4] → C=CC[C@@H]1CC[C@H]1[SiH3]: 200 ± 2, -133 ± 2
- C#CCC1=CCC1.C#N → N=CC=C=CC1=CCC1: 135 ± 3, -70 ± 3
- Br.COC(=O)C1=CCC1 → COC(=O)C1(Br)CCC1: 148 ± 3, -91 ± 3
- C=CC1=CCC1.c1cc[nH]c1 → C/C=C1\CC[C@@H]1[C@@H]1C=CC=N1: 241 ± 4, -45 ± 3
- FC1=CCC1.c1cc[nH]c1 → F[C@@H]1CC[C@H]1[C@@H]1C=CN=C1: 221 ± 3, -48 ± 3
- C1=CCC1.CC(=O)O → C[C@@H](O)O[C@H]1C=CC1: 247 ± 1, 46 ± 1